Easiest reactions found, calculated (gas phase, no zero-point energy; reactants and products apart; closed-shell steps only; ±0.02 eV)

BCC(Cl)CC(=N)CC
  BCl.C=CCC(=N)CC   barrier 0.65 eV, reaction energy 0.09 eV
  [BH3-][C@@H]1[NH+]=C(CC)C[C@@H]1Cl   barrier 2.14 eV, reaction energy 0.73 eV
  BCC(Cl)CC#N.CC   barrier 4.52 eV, reaction energy 0.40 eV  (loss of ethane)

---

C=NC(S)CO.NCNOC=O
  C=NC(CO)SC=O.NCNO   barrier 2.05 eV, reaction energy 0.23 eV

---

C/C(=C\Br)C(N)(O)Cl
  C/C(=C\Br)C(N)=O.Cl   barrier 0.28 eV, reaction energy -0.29 eV  (loss of hydrogen chloride)
  C/C(=C\Br)C(=N)O.Cl   barrier 0.71 eV, reaction energy 0.15 eV  (loss of hydrogen chloride)
  C/C(=C\Br)C(=O)Cl.N   barrier 1.57 eV, reaction energy 0.11 eV  (loss of ammonia)
  C/C(=C\Br)C(=N)Cl.O   barrier 2.67 eV, reaction energy 0.38 eV  (loss of water)
  C[C@@]1(CBr)N[C@@]1(O)Cl   barrier 3.25 eV, reaction energy 0.57 eV